Easiest reactions found, calculated (electronic energies, gas phase; relative to separate molecules; products apart, ions in contact; from a machine-learned potential)

Reactant: CC1CCN=C=C1Cl
Product: C/C=C(/Cl)C#N.C=C
Barrier: 92 ± 2 kJ/mol
Reaction energy: -62 ± 2 kJ/mol

Reactant: CC1CCN=C=C1Cl
Product: C[C@@H]1CC[C@]1(Cl)C#N
Barrier: 124 ± 9 kJ/mol
Reaction energy: -165 ± 2 kJ/mol

Reactant: CC1CCN=C=C1Cl
Product: C[C@@H]1CC=N[C][C@@H]1Cl
Barrier: 215 ± 2 kJ/mol
Reaction energy: 46 ± 2 kJ/mol

Reactant: CC1CCN=C=C1Cl
Product: C=CC.C=NC#CCl
Barrier: 224 ± 2 kJ/mol
Reaction energy: 138 ± 2 kJ/mol

Reactant: CC1CCN=C=C1Cl
Product: CC1=C=C=NCC1.Cl
Barrier: 316 ± 2 kJ/mol
Reaction energy: 148 ± 2 kJ/mol

Reactant: C1=CCNNC=1.C[Si](C)(C)N
Product: C[Si](C)(C)NC1C=CCNN1
Barrier: 107 ± 3 kJ/mol
Reaction energy: -222 ± 3 kJ/mol

Reactant: CCCN(C)CC(N)OO
Product: C=[N+](C)CCC.NC=O.[OH-]
Barrier: 152 ± 9 kJ/mol
Reaction energy: 88 ± 9 kJ/mol

Reactant: CCCN(C)CC(N)OO
Product: CCCN(C)CC=N.OO
Barrier: 216 ± 3 kJ/mol
Reaction energy: 88 ± 3 kJ/mol

Reactant: CCCN(C)CC(N)OO
Product: CCCN1COC(N)C1.O
Barrier: 221 ± 9 kJ/mol
Reaction energy: -241 ± 3 kJ/mol

Reactant: CCCN(C)CC(N)OO
Product: CCCN(C)/C=C/OO.N
Barrier: 305 ± 3 kJ/mol
Reaction energy: 76 ± 3 kJ/mol